Easiest reactions found, calculated (electronic energies, gas phase; reactants and products apart)

Reactions of C=CC(P)OC.S[C@]1(Br)C[C@@H]1Cl
→ CO[C@H](P)[C@H](C)S[C@]1(Br)C[C@@H]1Cl: activation energy 42.9 ± 0.9 kcal/mol   reaction energy -27.1 ± 0.8 kcal/mol
→ CO[C@H](P)CCS[C@]1(Br)C[C@@H]1Cl: activation energy 49.8 ± 0.8 kcal/mol   reaction energy -25.1 ± 0.8 kcal/mol

---

Reactions of C[C@H]1SS[C@@H]1N
→ CC(C=[NH2+])S[S-]: activation energy 28.4 ± 0.4 kcal/mol   reaction energy 8.3 ± 0.4 kcal/mol
→ CCSSC=N: activation energy 99.5 ± 0.5 kcal/mol   reaction energy -2.1 ± 0.5 kcal/mol

---

Reactions of C=C(C=S)SC.OC1=NSCC1
→ C=C(SC)C(S)N1SCCC1=O: activation energy 10.0 ± 0.8 kcal/mol   reaction energy -20.4 ± 0.8 kcal/mol
→ CSC1=CSC2(O)CCSN2C1: activation energy 11.2 ± 0.8 kcal/mol   reaction energy -15.9 ± 0.9 kcal/mol
→ C=C(SC)C(S)N1SCC=C1O: activation energy 25.6 ± 0.8 kcal/mol   reaction energy 1.5 ± 0.8 kcal/mol
→ C=C(CSN1SCCC1=O)SC: activation energy 30.1 ± 0.8 kcal/mol   reaction energy -15.8 ± 0.8 kcal/mol

---

Reactions of Cl[C@H]1NC[C@H]1Br
→ BrC1C=NC1.Cl: activation energy 31.6 ± 0.5 kcal/mol   reaction energy 16.4 ± 0.4 kcal/mol
→ C=CBr.N=CCl: activation energy 61.1 ± 2.0 kcal/mol   reaction energy 11.8 ± 0.4 kcal/mol
→ Cl[C@H](Br)[C@@H]1CN1: activation energy 62.9 ± 0.5 kcal/mol   reaction energy 6.6 ± 0.4 kcal/mol
→ Br.ClC1C=CN1: activation energy 67.2 ± 0.4 kcal/mol   reaction energy 25.4 ± 0.4 kcal/mol
→ ClC1(Br)CCN1: activation energy 68.5 ± 0.5 kcal/mol   reaction energy -1.6 ± 0.4 kcal/mol
→ Cl[C@@H]1C[C@H](Br)N1: activation energy 80.9 ± 0.4 kcal/mol   reaction energy -4.5 ± 0.4 kcal/mol
→ ClC1(Br)CNC1: activation energy 81.3 ± 0.4 kcal/mol   reaction energy 5.0 ± 0.4 kcal/mol

---

Reactions of C=Cc1ccnc(OC(C)=O)n1
→ C=C=O.C=Cc1cc[nH]c(=O)n1: activation energy 42.8 ± 0.8 kcal/mol   reaction energy 31.5 ± 0.8 kcal/mol

---

Reactions of C=C1CN=C1F.C=CCC
→ C=C1CNC1(F)C/C=C/C: activation energy 30.1 ± 0.7 kcal/mol   reaction energy -22.9 ± 0.7 kcal/mol
→ C=C1CNC1(F)C/C=C\C: activation energy 31.1 ± 0.7 kcal/mol   reaction energy -21.8 ± 0.7 kcal/mol
→ C=C1C=N[C@]1(F)[C@H](C)CC: activation energy 38.9 ± 0.7 kcal/mol   reaction energy -25.0 ± 0.7 kcal/mol
→ C=C1CN(C/C=C/C)C1F: activation energy 40.9 ± 0.7 kcal/mol   reaction energy -14.4 ± 0.7 kcal/mol
→ CCC1CCC2=C(F)N1C2: activation energy 43.2 ± 0.7 kcal/mol   reaction energy 30.0 ± 0.7 kcal/mol
→ CCC1CC2=C(F)N(C2)C1: activation energy 46.2 ± 0.7 kcal/mol   reaction energy 27.2 ± 0.7 kcal/mol
→ CC/C=C\CC1=C(F)NC1: activation energy 71.2 ± 0.7 kcal/mol   reaction energy -13.4 ± 0.7 kcal/mol